Hydrogen shift, calculated (gas phase, electronic energies; closed-shell steps only; ±0.6 kcal/mol)

barrier in kcal/mol
- C1=C2CNC(CC1)N2 → C1=C2CNC(C[CH-]1)[NH2+]2: 47.4
- O=C1[BH2-][O+]=C(Br)C1 → O=C1BOC(Br)C1: 31.4
- NC1=NCN/C1=C/O → [NH2+]=C1NC[N-]/C1=C/O: 76.5
- CC1CNC=CC1=C=S → CC1=C([C-]=S)C=C[NH2+]C1: 74.5
- ON1C(=S)CCC=C1F → O[N+]1=C(F)C=CCC1[S-]: 59.9
- C[C@H](CBr)[C@H]1CNC[C@H]1Cl → C[C@H](CBr)[C@H]1C[NH2+]C[C-]1Cl: 76.6